Calculated reaction energies (gas phase, no zero-point energy; relative to separate molecules; products apart, ions in contact; closed-shell steps only; machine-learned potential, ±2 kJ/mol)

{"reactant": "CNC.FC(F)(F)OCS", "reactions_kj_mol": [{"product": "C[NH+](C)C[S-].OC(F)(F)F", "reaction_energy": 35}, {"product": "CN(C)CS.OC(F)(F)F", "reaction_energy": -44}]}

---

{"reactant": "CNC.NC(=O)CS", "reactions_kj_mol": [{"product": "CN(C)C(N)(O)CS", "reaction_energy": 5, "type": "addition"}, {"product": "CN(C)C(=O)CS.N", "reaction_energy": -17}, {"product": "CN(C)CC(N)=O.S", "reaction_energy": -8}]}

---

{"reactant": "CNC.SCS", "reactions_kj_mol": [{"product": "CN(C)CS.S", "reaction_energy": -14}, {"product": "CN.CSCS", "reaction_energy": -29}, {"product": "CN(C)SCS.[H][H]", "reaction_energy": 81}]}

---

{"reactant": "CNC.O=[N+]([O-])CS", "reactions_kj_mol": [{"product": "C[NH+](C)C[S-].O=NO", "reaction_energy": 48}, {"product": "C[NH2+]C.[O-]N(O)C=S", "reaction_energy": 5}]}